[3,3] sigmatropic shift, calculated (gas phase, no zero-point energy; closed-shell steps only; ±0.6 kcal/mol)

(reaction energy, barrier; kcal/mol)
- C#COC(Cl)C#CC → CC(=C=CCl)C=C=O: -45.4, 20.4
- COC(=C=C(C)C)OC(O)=S → COC#CC(C)(C)SC(=O)O: -4.6, 30.4
- C=C(C)CCC#CCl → C=C=C(Cl)CC(=C)C: -7.0, 30.8
- C=CC(C)(C#N)OC=N → C/C(C#N)=C\CNC=O: -22.7, 35.6
- C=CN(C)C(N)C=O → C/N=C/CO/C=C/N: 13.8, 46.5
- C=C1C(=O)CN=CC1(C)Br → C=N[C@@H]1CC(=C=O)[C@]1(C)Br: 31.2, 79.8